Calculated reactions, lowest barriers found (gas phase, electronic energies; reactants and products apart; from a machine-learned potential)

Reactant: C1O[C@@H]2S[C@H]12.CB(C)N
Product: CB(C)N[C@@H]1CO[C@@H]1S
Barrier: 221 ± 3 kJ/mol
Reaction energy: -90 ± 3 kJ/mol

Reactant: C=P(C)(C)C.ClCC1CN1
Product: CP(C)(C)(C)C(Cl)C1CN1
Barrier: 108 ± 3 kJ/mol
Reaction energy: -3 ± 3 kJ/mol

Reactant: C=P(C)(C)C.ClCC1CN1
Product: C=P(C)(C)CC(CN)CCl
Barrier: 266 ± 3 kJ/mol
Reaction energy: -142 ± 3 kJ/mol

Reactant: O=NCCCBO
Product: OB1CCCN1O
Barrier: 155 ± 2 kJ/mol
Reaction energy: -201 ± 2 kJ/mol

Reactant: O=NCCCBO
Product: C=CBO.C=NO
Barrier: 168 ± 2 kJ/mol
Reaction energy: 39 ± 2 kJ/mol

Reactant: C#CN=N.N#CC1=CS1
Product: N#CC1=CNN=C=CS1
Barrier: 10 ± 3 kJ/mol
Reaction energy: -336 ± 3 kJ/mol

Reactant: C#CN=N.N#CC1=CS1
Product: C#C[N-]NC1(C#N)C=[S+]1
Barrier: 32 ± 3 kJ/mol
Reaction energy: -48 ± 9 kJ/mol

Reactant: C#CN=N.N#CC1=CS1
Product: N#C/C([S-])=C\C=C=[N+]=N
Barrier: 55 ± 3 kJ/mol
Reaction energy: -314 ± 3 kJ/mol

Reactant: C#CN=N.N#CC1=CS1
Product: C1=CN=C(C2=CS2)NN=1
Barrier: 96 ± 3 kJ/mol
Reaction energy: -100 ± 3 kJ/mol

Reactant: C#CN=N.N#CC1=CS1
Product: C1=CC(C2=CS2)=NNN=1
Barrier: 118 ± 3 kJ/mol
Reaction energy: -61 ± 3 kJ/mol